[R]C(C)=C=O with phosphaethene (addition): calculated barriers against R (gas phase, no zero-point energy; relative to separate molecules; lowest routes found; machine-learned potential)

R = tert-butyl: C=P.CC(=C=O)C(C)(C)C → C=PC(=O)C(C)C(C)(C)C

| R | barrier (kcal/mol) | reaction energy (kcal/mol) |
|---|---|---|
| phenoxy | 28.2 ± 0.9 | -38.6 ± 0.9 |
| propargyl | 29.9 ± 0.6 | -31.1 ± 0.6 |
| tert-butyl | 31.0 ± 0.7 | -27.5 ± 0.7 |
| trifluoromethyl | 33.8 ± 0.7 | -28.2 ± 0.7 |
| H | 35.6 ± 0.4 | -29.5 ± 0.4 |